Calculated barriers (gas phase, electronic energies; relative to separate molecules; ±0.7 kcal/mol)

Reactions of C=CC(=C)N(O)CBC
1. C=C1CCB(C)CN1O; activation energy 6.8 kcal/mol
2. CBCN(O)C1=CCC1; activation energy 46.7 kcal/mol
3. C=CC(=C)/N=C/BC.O; activation energy 51.2 kcal/mol

* * *

Reactions of C/C(S)=N/C#N.CP/N=C(/C)N
1. C/C([S-])=N/C#N.CPNC(C)=[NH2+]; activation energy -5.6 kcal/mol
2. C=C(N)N(PC)C(C)(S)NC#N; activation energy 30.8 kcal/mol
3. CP/N=C(/C)NC(C)(S)N=C=N; activation energy 38.4 kcal/mol
4. CPN(C(C)=N)C(=N)/N=C(/C)S; activation energy 44.8 kcal/mol

* * *

Reactions of FB(F)F.N#CF
1. FB(F)N=C(F)F; activation energy 27.0 kcal/mol
2. F[C]N(F)B(F)F; activation energy 81.6 kcal/mol